Isomers, calculated energies in kcal/mol (electronic energies, gas phase; best shapes found; from a machine-learned potential, ±0.5 kcal/mol)

CC(O)(Cl)C(=O)CBr < O=C(CBr)C(O)CCl < O=C(CBr)C(Cl)CO < O/C(CCl)=C(/O)CBr < O/C(=C/Br)C(O)CCl < O[C@]1(CBr)O[C@@H]1CCl
0.0, 5.1, 7.2, 12.0, 16.8, 22.6

CCCNC(C)=S < CCCSC(C)=N < CCCC(=N)SC < CCC/C(C)=[NH+]/[S-] < CCCC1(C)NS1 < C=C(CCC)NS ≈ CC/C=C(\C)NS
0.0, 6.1, 6.9, 19.3, 24.3, 24.9, 24.9